Computed reactions and their energies (gas phase, electronic energies; relative to separate molecules; products apart, ions in contact; closed-shell steps only; from a machine-learned potential)

reaction, reaction energy (kcal/mol)
NO[C@@H]1CC[C@@H](Cl)C1>>Cl.NOC1C=CCC1,19.3 ± 0.6
NO[C@@H]1CC[C@@H](Cl)C1>>ClC1C=CCC1.NO,16.9 ± 0.6
NO[C@@H]1CC[C@@H](Cl)C1>>ClC1CC=CC1.NO,17.8 ± 0.6
NC(O)(F)F.OC#CNO>>ON[C]C(O)NC(O)(F)F,-27.8 ± 0.7
NC(O)(F)F.OC#CNO>>O[C]C(NO)NC(O)(F)F,-5.1 ± 0.7
C#CC1(C=C=O)OC1(C)C>>C#CC1=CC(=O)OC1(C)C,-50.4 ± 0.4
C#CC1(C=C=O)OC1(C)C>>C#CC1=CC(=O)C(C)(C)O1,-36.9 ± 0.4
C#CC1(C=C=O)OC1(C)C>>CC1(C)OC=C=C1C=C=O,1.4 ± 0.4
C#CC1(C=C=O)OC1(C)C>>C#CC(O)(C=C=O)C(=C)C,-3.1 ± 0.4
O/C(=C\P)COCCCl>>C=C(O)CP.O=CCCl,8.5 ± 0.6
O/C(=C\P)COCCCl>>O=C(CP)COCCCl,-5.0 ± 0.6
CNC1CCCO1>>C/N=C/CCCO,5.2 ± 0.5
CNC1CCCO1>>C/N=C\CCCO,10.3 ± 0.5
CNC1CCCO1>>C1=COCC1.CN,22.6 ± 0.5
CNC1CCCO1>>CNCCCC=O,3.4 ± 0.5
CNC1CCCO1>>C=CCC(O)NC,9.2 ± 0.5
CNC1CCCO1>>CCCO/C=N/C,3.2 ± 0.5
C/[O+]=C(\O)C/C=N\O>>COC(=O)CC#[NH+].O,-23.7 ± 0.6
C/[O+]=C(\O)C/C=N\O>>C/[O+]=C1/CC=NO1.O,3.4 ± 0.6
C/[O+]=C(\O)C/C=N\O>>CO.[OH+]=C1CC=NO1,13.7 ± 0.6
C/[O+]=C(\O)C/C=N\O>>COC(=O)C/C=[NH+]\O,-5.9 ± 0.6
C=C([SiH3])NO.NC(F)OC=O>>N[C@@H](F)O[C@@H](O)C/C([SiH3])=N/O,-20.1 ± 0.8
C=C([SiH3])NO.NC(F)OC=O>>C=C([SiH3])NO[C@@H](O)O[C@H](N)F,-4.3 ± 0.8
C=C([SiH3])NO.NC(F)OC=O>>C=C([SiH3])NOC=O.NC(O)F,-3.2 ± 0.8
OCN1COC=C[SiH2]1>>C1=C[SiH2]NCO1.C=O,17.7 ± 0.6
OCN1COC=C[SiH2]1>>O/C=N/CO/C=C\[SiH3],26.8 ± 0.6
OCN1COC=C[SiH2]1>>C=N[SiH2]C(C=O)CO,7.0 ± 0.6
CC1=C(O)SNN1>>C/C([NH+]=N)=C(\O)[S-],-13.4 ± 0.5
CC1=C(O)SNN1>>CC(=C=O)NNS,14.5 ± 0.5
CCC#CC(Br)(C=O)OC>>CCC(Br)=C=C(C=O)OC,-4.6 ± 0.7
CCC#CC(Br)(C=O)OC>>Br.CC=C=C=C(C=O)OC,20.5 ± 0.8
CCC#CC(Br)(C=O)OC>>C=O.CCC=C=C(Br)C=O,8.2 ± 0.7
CCC#CC(Br)(C=O)OC>>CCC(=C=C(Br)OC)C=O,-1.4 ± 0.7
CCC#CC(Br)(C=O)OC>>CC=C=C1[C@@H](O)[C@@]1(Br)OC,25.8 ± 0.7
CCC#CC(Br)(C=O)OC>>CCC1=C=C(Br)C(OC)O1,25.9 ± 0.7
C=C(/C=C(\N)CN)CC(C)N>>C/C(=C\C(=N)CN)CC(C)N,-1.1 ± 0.8
C=C(/C=C(\N)CN)CC(C)N>>C=C(C)/C=C(\N)CN.C=CN,22.0 ± 0.8
C=C(/C=C(\N)CN)CC(C)N>>C.C=C(/C=C(\N)CN)CC=N,16.6 ± 0.8
C#CC(S)Cl>>C#CC=S.Cl,11.1 ± 0.3
C#CC(S)Cl>>SC=C=CCl,-4.8 ± 0.4
C#CC(S)Cl>>C=C(Cl)C=S,-22.3 ± 0.3
C#CC(S)Cl>>C=C1SC1Cl,-12.1 ± 0.3
C#CC(S)Cl>>SC1=CC1Cl,5.7 ± 0.3